Loss of bromide, calculated (gas phase, no zero-point energy; relative to separate molecules; products in contact; closed-shell steps only)

(barrier, reaction energy; kcal/mol)
N#CCCCBr.NN>>C=CCC#N.N[NH3+].[Br-]  53.4 ± 0.6  6.2 ± 0.6
COc1ccc(CC(Br)SC)cc1>>COc1ccc(/C=C/[SH+]C)cc1.[Br-]  77.8 ± 0.9  36.7 ± 0.9
CC(Br)CN>>CCC=[NH2+].[Br-]  49.4 ± 0.4  7.5 ± 0.4
NC(=O)C(Br)CC(F)F>>[Br-].[NH2+]=C(O)/C=C/C(F)F  50.0 ± 0.6  28.8 ± 0.7
CSCC(Br)C(F)(F)F>>C[S+]1CC1C(F)(F)F.[Br-]  47.8 ± 0.6  36.6 ± 0.7
NCCCBr.NO>>C=CCN.[Br-].[NH3+]O  34.5 ± 0.5  -0.5 ± 0.6
C=C=C(N)C(Br)/N=C\N>>C=CC(=[NH2+])/C=N\C=N.[Br-]  37.3 ± 0.6  7.3 ± 0.6
NCC(N)Br>>N=CC[NH3+].[Br-]  52.0 ± 0.4  47.6 ± 0.4
CS(=O)CC(Br)C=O>>C[S+]1C=CC(O)O1.[Br-]  50.0 ± 0.6  16.5 ± 0.6
C=C(C)C(Br)CCN>>C=C(C)/C=C\C[NH3+].[Br-]  66.3 ± 0.6  36.7 ± 0.6
NCC(N)Br>>N[C]C[NH3+].[Br-]  65.7 ± 0.4  41.8 ± 0.3
CC(=O)CC(Br)NC(C)=O>>CC(=O)/C=C\[NH+]=C(\C)O.[Br-]  39.0 ± 0.7  20.4 ± 0.9